Partners for ClCC1CN1: lowest calculated barriers found (gas phase, no zero-point energy; reactants and products apart; closed-shell steps only; machine-learned potential)

methylenetrimethylphosphorane: CP(C)(C)(C)C(Cl)C1CN1, barrier 108 ± 3 kJ/mol, ΔE -3 ± 3 kJ/mol
methylborane: CBCNCCCl, barrier 144 ± 2 kJ/mol, ΔE -152 ± 2 kJ/mol
formic acid: OC(O)N1CC1CCl, barrier 159 ± 2 kJ/mol, ΔE -12 ± 2 kJ/mol
silane: [H][H].[SiH3]N1CC1CCl, barrier 178 ± 2 kJ/mol, ΔE -25 ± 2 kJ/mol
hydrogen fluoride: NCC(F)CCl, barrier 179 ± 2 kJ/mol, ΔE -102 ± 2 kJ/mol
methyl azide: CN=[N+]=NCC([NH-])CCl, barrier 211 ± 9 kJ/mol, ΔE 171 ± 9 kJ/mol
cyclopentadiene: Cl[C@@H]([C@@H]1C=CCC1)[C@@H]1CN1, barrier 221 ± 3 kJ/mol, ΔE -88 ± 3 kJ/mol
methyl vinyl ether: CO[C@@H](C)N1C[C@H]1CCl, barrier 223 ± 3 kJ/mol, ΔE -92 ± 3 kJ/mol
1-methoxybutadiene: C=CC[C@@H](OC)N1C[C@@H]1CCl, barrier 226 ± 3 kJ/mol, ΔE -71 ± 3 kJ/mol
formonitrile oxide: C=NOC(CCl)N=C, barrier 291 ± 9 kJ/mol, ΔE -146 ± 2 kJ/mol